Hydrogen transfer between molecules, calculated (gas phase, no zero-point energy; relative to separate molecules)

barrier in kJ/mol
- C1=C2CN2CC1.C=NC1=CC1 → C1=CC2=[N+](C1)C2.C[N-]C1=CC1: 156 ± 3
- C=C(Cl)C(=S)S.CCSC1CS1 → C/C(Cl)=C(\[S-])S.CC/[S+]=C1/CS1: 165 ± 9
- CCC#CN=O.N=CS/N=C\F → CCC#C[N-]O.N=C=[S+]/N=C\F: 176 ± 9
- C/C(=C/S)ON.FC1=C2CN2C=C1 → C/C(=C/[S-])ON.FC1=CC[N+]2=C1C2: 111 ± 9